[1,3] shift of a group, calculated reaction energy and barrier (gas phase, electronic energies; closed-shell steps only)

reaction energy, barrier in kcal/mol
Cl[C@@H]1OC2=C[C@H]1CO2 | O=C1OC[C@H]2[C@H](Cl)[C@@H]12 | -98.1 ± 2.1 | 17.3 ± 2.1
CC1=C(OCBr)CN1O | CC1=NCC1(O)OCBr | -46.7 ± 0.6 | 37.6 ± 0.6
C/C=C/C(O)B(C)C | CB(C)C(C)/C=C/O | -1.3 ± 0.6 | 14.7 ± 0.6
CC1=C(Br)N(P)CC1 | CC1(/C(Br)=N/P)CC1 | 8.5 ± 0.6 | 63.1 ± 2.1
CC(S)(CO)C(Cl)=C=O | CC(=O)/C(Cl)=C(/S)CO | -15.2 ± 0.6 | 68.4 ± 0.6
CC/C(Cl)=C(/CO)NC | C=C(NC)C(O)(Cl)CC | -11.0 ± 0.6 | 70.9 ± 0.7